Isomers, calculated energies in kcal/mol (gas phase, electronic energies; best shapes found; ±0.6 kcal/mol)

isomer,energy
C=C(NC)[C@H](C)[C@@H](C)F,0.0
C=C(C(C)CF)N(C)C,13.3
CN(C)[C@H]1C[C@]1(C)CF,20.2
C=C([C-](C)CF)[NH+](C)C,66.9

isomer,energy
FC[C@H]1CP2OO[C@H]1O2,0.0
FCC12COP(C1)OO2,1.4
OOP1CC(CF)=CO1,10.6

isomer,energy
C=NC1(CC=C=O)CC1,0.0
C=C=C(O)CC(=C)N=C,10.6
C=NC1(CC#CO)CC1,28.6

isomer,energy
CC1=NCC(F)(F)N1C,0.0
C=C1NCC(F)(F)N1C,11.8
C=NC(=C)N(C)C(F)F,33.1
C=C=NCC(F)(F)NC,33.4
[CH2-][N+]1=C(C)NCC1(F)F,52.7

isomer,energy
CB1S[C@H](O)[C@H]1C,0.0
C[BH-]1SC1(C)C=[OH+],18.6
C[BH-]1[S+]2C(O)C12C,21.3
C[BH-]1[S+]=C1C(C)O,32.4
C=C(BC)C(O)S,34.0

isomer,energy
O=C=CC1(F)OC2CN1C2,0.0
O=C=C=C(F)OC1CNC1,14.9
O=CCNCC(=O)C#CF,21.9

isomer,energy
COCc1cc(=O)[nH]c(=O)[nH]1,0.0
COCc1cc(=O)[nH]c(O)n1,11.2
COCc1cc(O)nc(=O)[nH]1,11.9
COCC1=NC(=O)NC(=O)C1,16.2
COCC1=CC(=O)[NH2+]C([O-])=N1,45.1

isomer,energy
C[C@H]1BS[C@@]1(Br)C=O,0.0
BOC(=S)/C(Br)=C/C,0.2
BSC(=O)/C(Br)=C/C,5.0
B[C@H](C)[C@@]1(Br)SC1=O,32.5

isomer,energy
CNC(=O)CSC,0.0
CN(C)C(=O)CS,8.4
C/N=C(/O)CSC,15.7
COC(=N)CSC,17.2
CN/C(O)=C\SC,22.5

isomer,energy
CNC(=O)CC(F)(F)F,0.0
C/N=C(/O)CC(F)(F)F,14.1
CNC(=O)C(F)(F)CF,15.8
CN/C(O)=C\C(F)(F)F,23.1
C[NH2+]/C([O-])=C/C(F)(F)F,40.6